Lowest calculated barriers found (gas phase, electronic energies; relative to separate molecules; ±0.9 kcal/mol)

{
 "reactant": "C=CC1=C(Br)N1.CN1NSC1=O",
 "reactions_kcal_mol": [
  {
   "product": "C=CC1=C(Br)N1C(=O)N(C)NS",
   "barrier": 21.6,
   "reaction_energy": -21.4
  }
 ]
}